Computed reactant, transition state and product (electronic energies, gas phase; from a machine-learned potential, ±0.03 eV)

CSC(=O)CC(C)(C)C.[OH-] → CS/C([O-])=C\C(C)(C)C.O (hydrogen transfer between molecules)

Reactant (Å):
C -0.247 -0.123 -0.979
C -0.640 -1.371 -0.251
O -0.044 -2.430 -0.290
S -2.126 -1.190 0.717
C -2.168 -2.858 1.395
C 0.907 0.658 -0.308
C 1.076 1.939 -1.125
C 0.522 1.048 1.118
C 2.206 -0.144 -0.309
H 0.075 -0.432 -1.977
H -1.105 0.576 -1.025
H -1.255 -3.071 1.944
H -3.023 -2.902 2.068
H -2.282 -3.595 0.604
H 0.136 2.497 -1.101
H 1.331 1.703 -2.162
H 1.884 2.547 -0.707
H -0.438 1.570 1.092
H 1.290 1.705 1.537
H 0.444 0.170 1.765
H 2.099 -1.081 0.239
H 2.513 -0.387 -1.330
H 3.004 0.441 0.156
O -1.998 2.117 -0.417
H -2.912 2.408 -0.443

Transition state (Å), 0.11 eV above it:
C -0.183 -0.109 -0.922
C -0.631 -1.405 -0.396
O -0.717 -2.427 -1.050
S -1.244 -1.407 1.322
C -1.802 -3.113 1.444
C 0.819 0.784 -0.167
C 1.150 1.919 -1.140
C 0.225 1.429 1.088
C 2.096 0.021 0.185
H 0.218 -0.330 -1.914
H -1.142 0.604 -1.074
H -1.150 -3.686 2.099
H -2.817 -3.127 1.832
H -1.774 -3.530 0.438
H 0.228 2.440 -1.407
H 1.608 1.528 -2.051
H 1.849 2.622 -0.679
H -0.739 1.873 0.836
H 0.903 2.210 1.447
H 0.098 0.711 1.897
H 1.883 -0.797 0.878
H 2.550 -0.404 -0.713
H 2.827 0.684 0.656
O -2.050 1.814 -1.200
H -2.956 1.490 -1.200

Product (Å), at -0.75 eV:
C 0.072 -0.052 -0.786
C -0.639 -1.144 -0.365
O -1.404 -1.881 -1.048
S -0.467 -1.625 1.441
C -1.704 -2.928 1.512
C 0.968 0.905 -0.024
C 1.504 1.923 -1.035
C 0.209 1.689 1.056
C 2.182 0.217 0.616
H -0.020 0.128 -1.854
H -2.532 0.671 -1.947
H -1.255 -3.851 1.875
H -2.535 -2.645 2.155
H -2.045 -3.051 0.482
H 0.679 2.458 -1.510
H 2.076 1.421 -1.818
H 2.153 2.652 -0.544
H -0.602 2.258 0.599
H 0.877 2.389 1.571
H -0.227 1.018 1.793
H 1.879 -0.509 1.369
H 2.756 -0.313 -0.146
H 2.835 0.955 1.095
O -3.009 -0.069 -2.325
H -2.499 -0.823 -1.955

Bond lengths, start to saddle to product (Å; atoms in order): C1-H11 1.11, 1.20, 2.94; H11-O24 1.88, 1.52, 0.96


C=CB(O)C(O)=C=C(C)[SiH3] → C/C([SiH3])=C1\CC=[B-](O)C1=[OH+] (ring closure (ring of 5))

Reactant (Å):
C 0.889 -1.904 -1.470
C -0.193 -1.528 -2.164
B -0.847 -0.122 -2.122
O -1.642 0.232 -3.162
C -0.698 0.930 -0.971
O -1.311 2.144 -1.285
C -0.123 0.721 0.196
C 0.404 0.443 1.363
C 1.867 0.678 1.670
Si -0.695 -0.340 2.655
H 1.322 -2.890 -1.575
H 1.386 -1.227 -0.788
H -0.625 -2.251 -2.851
H -1.989 1.122 -3.043
H -1.258 2.729 -0.526
H 2.379 1.140 0.829
H 2.359 -0.269 1.901
H 1.977 1.320 2.544
H -0.124 -1.646 3.044
H -2.050 -0.517 2.107
H -0.744 0.513 3.860

Transition state (Å), 1.30 eV above it:
C 1.311 -0.752 -1.326
C 0.260 -0.983 -2.208
B -0.802 0.103 -2.256
O -1.721 0.324 -3.252
C -0.729 0.805 -0.888
O -1.427 1.918 -0.486
C 0.136 0.244 0.013
C 0.417 -0.017 1.288
C 1.820 -0.194 1.810
Si -1.026 -0.278 2.437
H 1.862 -1.589 -0.906
H 1.875 0.169 -1.356
H 0.096 -1.999 -2.553
H -2.453 0.880 -2.988
H -1.670 2.426 -1.264
H 2.565 0.010 1.043
H 1.974 -1.208 2.183
H 2.000 0.484 2.646
H -0.987 -1.655 2.981
H -2.288 -0.062 1.711
H -0.928 0.653 3.582

Product (Å), at +0.02 eV:
C 1.239 -0.664 -1.152
C 0.653 -0.323 -2.484
B -0.643 0.411 -2.371
O -1.447 0.880 -3.401
C -0.825 0.494 -0.860
O -1.807 1.046 -0.122
C 0.246 -0.134 -0.142
C 0.347 -0.251 1.210
C 1.537 -0.944 1.825
Si -0.922 0.378 2.446
H 1.384 -1.742 -1.030
H 2.224 -0.206 -1.010
H 1.189 -0.620 -3.378
H -2.239 1.337 -3.124
H -2.484 1.415 -0.693
H 2.268 -1.257 1.082
H 1.219 -1.825 2.386
H 2.034 -0.290 2.542
H -0.402 -0.037 3.769
H -2.250 -0.237 2.272
H -1.037 1.847 2.448

Bond lengths, start to saddle to product (Å; atoms in order): C1-C7 3.27, 2.04, 1.51